Calculated reactions, lowest barriers found (electronic energies, gas phase; reactants and products apart; closed-shell steps only; from a machine-learned potential)

CO/C=C\C1CC1

| product | barrier (kcal/mol) | reaction energy (kcal/mol) | kind |
|---|---|---|---|
| C/C=C/C=C\OC | 60.5 ± 2.0 | -11.5 ± 0.3 |  |
| C=CC1CC1.C=O | 79.5 ± 2.0 | 11.7 ± 0.3 | loss of formaldehyde |

OB(O)/C=C(\C(F)F)C1CC1

| product | barrier (kcal/mol) | reaction energy (kcal/mol) | kind |
|---|---|---|---|
| C=C(C)/C(=C/B(O)O)C(F)F | 74.9 ± 2.1 | -9.0 ± 0.8 |  |
| OB1O[C@H]1[C@@H](C(F)F)C1CC1 | 81.2 ± 0.8 | 32.8 ± 0.8 |  |

N=C(O)N(N)C(=O)CN

| product | barrier (kcal/mol) | reaction energy (kcal/mol) | kind |
|---|---|---|---|
| NCC(=O)N(N)C(N)=O | 30.9 ± 0.6 | -19.8 ± 0.6 | [1,3] hydrogen shift |
| N#CO.NC/C(O)=N\N | 42.3 ± 0.6 | 38.5 ± 0.6 |  |

C/C(=C/F)OC(N)O

| product | barrier (kcal/mol) | reaction energy (kcal/mol) | kind |
|---|---|---|---|
| CC(=O)CF.NC=O | 24.5 ± 0.6 | -13.5 ± 0.6 |  |
| C/C(O)=C/F.NC=O | 26.3 ± 0.6 | -4.6 ± 0.6 |  |
| C/C(=C/F)OC=O.N | 40.8 ± 0.6 | 2.1 ± 0.6 | loss of ammonia |
| C/C(=C/F)OC=N.O | 53.3 ± 0.6 | 11.9 ± 0.6 | loss of water |

C=CC(CC)/N=C(/C)N

| product | barrier (kcal/mol) | reaction energy (kcal/mol) | kind |
|---|---|---|---|
| CCC(CC)=NC(C)=N | 63.5 ± 0.7 | -3.5 ± 0.6 |  |
| CC[C@H]1N=C(C)N[C@@H]1C | 70.3 ± 0.6 | -17.3 ± 0.6 |  |
| C=C(N)N1[C@H](C)[C@H]1CC | 70.9 ± 0.7 | 19.4 ± 0.6 |  |
| C=C.C=C/C=N\C(C)N | 75.3 ± 0.6 | 37.3 ± 0.6 | loss of ethylene |
| CCC1CCNC(C)=N1 | 76.9 ± 0.6 | -15.4 ± 0.6 |  |
| C#C.CC/C=N\C(C)N | 87.2 ± 0.6 | 52.4 ± 0.6 | loss of acetylene |
| C.C=CC(CC)N=C=N | 100.9 ± 0.6 | 20.9 ± 0.6 | loss of methane |

N=C1[C@@H]2NS[C@H]12.N=CC(F)(Cl)Br

| product | barrier (kcal/mol) | reaction energy (kcal/mol) | kind |
|---|---|---|---|
| N=C(/N=C/[C@](F)(Cl)Br)[C@H]1CSN1 | 49.6 ± 0.9 | -51.6 ± 0.8 |  |

C=C(C1CC1)C(F)(F)F

| product | barrier (kcal/mol) | reaction energy (kcal/mol) | kind |
|---|---|---|---|
| C=C/C=C(\C)C(F)(F)F | 61.8 ± 2.1 | -11.3 ± 0.6 |  |
| C=C(/C=C/C)C(F)(F)F | 62.0 ± 2.1 | -9.8 ± 0.6 |  |
| C=CCC(=C)C(F)(F)F | 62.6 ± 2.1 | -5.4 ± 0.6 |  |
| FC(F)(F)[C@]12CC[C@H]1C2 | 76.6 ± 2.1 | 2.7 ± 0.6 |  |
| FC1(F)CC1(F)C1CC1 | 86.5 ± 0.6 | 28.0 ± 0.6 |  |

CC(=O)[C@]1(C)C(=O)[C@H]1C=O

| product | barrier (kcal/mol) | reaction energy (kcal/mol) | kind |
|---|---|---|---|
| C/C(O)=C(\C)C(=C=O)C=O | 24.4 ± 0.4 | -14.9 ± 0.4 |  |
| C=C(C(C)=O)C(=O)/C=C\O | 32.1 ± 0.4 | -24.7 ± 0.4 |  |
| CC(=O)/C(C)=C(/O)C=C=O | 42.9 ± 2.0 | -19.9 ± 0.4 |  |

C=C(C)C1CC(C)=C1S

| product | barrier (kcal/mol) | reaction energy (kcal/mol) | kind |
|---|---|---|---|
| CC(=C=S)CC=C(C)C | 25.8 ± 0.6 | -1.8 ± 0.6 |  |
| C=C(C)/C=C(\S)C(=C)C | 32.0 ± 0.6 | -3.9 ± 0.6 | ring opening |
| C=C(C)CCC(C)=C=S | 66.9 ± 0.6 | -1.0 ± 0.6 |  |

CC(C)/C=C/C1CC1

| product | barrier (kcal/mol) | reaction energy (kcal/mol) | kind |
|---|---|---|---|
| CC(C)C1C=CCC1 | 50.5 ± 2.0 | -22.9 ± 0.3 | [1,3] shift of a group |
| C=CC/C=C/C(C)C | 61.8 ± 2.0 | -5.5 ± 0.3 |  |
| C=C/C=C\CC(C)C | 61.9 ± 2.0 | -9.1 ± 0.3 |  |
| CCC=C=CC(C)C | 64.3 ± 2.0 | 3.1 ± 0.3 |  |
| C=C(C)/C=C/C(C)C | 70.1 ± 2.0 | -12.7 ± 0.3 |  |
| CC/C=C/C=C(C)C | 84.4 ± 0.3 | -13.1 ± 0.3 |  |
| CCC/C=C/C1CC1 | 142.9 ± 0.8 | 1.2 ± 0.3 |  |

C[C@H]1C[C@H]1[SiH2]CCl

| product | barrier (kcal/mol) | reaction energy (kcal/mol) | kind |
|---|---|---|---|
| C[C@H]1C[C@H]1[Si@H](C)Cl | 55.4 ± 0.5 | -44.5 ± 0.5 |  |
| C/C=C/C[SiH2]CCl | 62.2 ± 2.1 | -7.9 ± 0.5 |  |
| CC/C=C\[SiH2]CCl | 66.1 ± 2.1 | -5.5 ± 0.5 |  |
| C=CC(C)[SiH2]CCl | 66.8 ± 2.1 | -4.4 ± 0.5 |  |
| C=CCC[SiH2]CCl | 89.8 ± 0.5 | -3.4 ± 0.5 |  |

BrCC1=CC1.FC1=CC=[PH]=N1

| product | barrier (kcal/mol) | reaction energy (kcal/mol) | kind |
|---|---|---|---|
| FC1=NP=C[C@H]1[C@H]1C[C@@H]1CBr | 10.0 ± 0.8 | -49.2 ± 0.8 | addition |
| FC1=C[C@H]2PN1[C@@]1(CBr)C[C@@H]21 | 15.5 ± 0.8 | -22.5 ± 0.8 | [3+2] cycloaddition |